Isomers by computed energy, eV (electronic energies, gas phase; best shapes found; machine-learned potential, ±0.03 eV)

COC1C=C(CCCl)C=N1  0.00
N/C=C(/CCCl)C1=COC1  0.81
COC=C=C(C=N)CCCl  1.24
CO/C=C1\NC=C1CCCl  1.51